Calculated relative energies of isomers, kJ/mol (gas phase, electronic energies; best shapes found)

isomer,energy
N#CN1CC=CNS1,0
C1=NC/C=C\NSN=1,51 ± 2
N#CC(C=N)CN=S,71 ± 9
N#CNC/C=C\N=S,86 ± 9
N=C=NC/C=C\N=S,103 ± 9

isomer,energy
CC(C)/C=C/C(=C=S)C=O,0
CC(C)=CC(C#CS)C=O,89 ± 3
CC(C)=C[C@H]1C(=C=S)[C@H]1O,126 ± 3
CC(C)=CC1C(=S)/C1=C/O,127 ± 3

isomer,energy
C=C=C(Br)/C(C=S)=N\C,0
C=C=C(N=C)/C(Br)=C\S,7 ± 3
C=NC(Br)(C#CC)C=S,13 ± 3
C=C=C1N(C)C1(Br)C=S,110 ± 3
C=C=C=[N+](C)/C(Br)=C/[S-],122 ± 9

isomer,energy
CN1[BH2-]C(=[N+](C)C)C=C1,0
CN1BC(N(C)C)C=C1,21 ± 3
CB/N=C\C=C\N(C)C,24 ± 3

isomer,energy
C=N/C(C)=C\C(=O)C#N,0
C[C@]12N=CN[C@]13C(=O)[C@H]23,75 ± 3
CC1=NCN=C2C(=O)C12,160 ± 3

isomer,energy
CC(=O)/C=C1\SC1(C)N,0
CC(=O)/C=C1/SC1(C)N,1 ± 3
CC(=O)C1S/C1=C(\C)N,19 ± 3
CC(=O)SC=C=C(C)N,37 ± 3
C=C(O)C1S/C1=C(\C)N,63 ± 3
C/C(O)=C1/S/C1=C(\C)N,93 ± 3

isomer,energy
CC1(O)C=NC(N)(N)C1,0
CC(C)(O)/C=N/C(=N)N,6 ± 3
C[C@]1(O)C[C@H]1N=C(N)N,48 ± 3
C=C(O)C/C=N/C(N)N,77 ± 3

isomer,energy
C[C@@H](NC=O)[C@H](C)Cl,0
C[C@@H]1C[C@@H](Cl)OCN1,57 ± 2
C[C@H]1NCOC[C@@H]1Cl,68 ± 2
C=N[C@H](C)[C@@H](Cl)CO,124 ± 2
C=CC(Cl)COCN,157 ± 2

isomer,energy
CC(=O)CN1C=CNC=C1,0
C=C(O)CN1C=CNC=C1,36 ± 3
C/C(O)=C\N1C=CNC=C1,40 ± 3
CC(=O)C[N+]1=CCN=C[CH-]1,47 ± 3
CC(=O)C[NH+]1C=C[N-]C=C1,107 ± 3
C/C([O-])=C\N1C=C[NH+]=CC1,117 ± 3

isomer,energy
CP(C)N1C=CNC=C1,0
CP(C)N1[C@H]2C=NC[C@H]21,42 ± 3
CP(C)[N+]1=CCN=C[CH-]1,63 ± 3
CP(C)N1C=CN[C]C1,125 ± 3